Calculated reactions, lowest barriers found (gas phase, no zero-point energy; products apart; closed-shell steps only; machine-learned potential)

reaction, barrier, reaction energy (eV)
BN[C@@H](CN)[C@H](C)C(=C)C>>BNC(=C)C(C)C(=C)C.N,3.13 ± 0.03,+0.47 ± 0.03
BN[C@@H](CN)[C@H](C)C(=C)C>>BN/C=C(/C)C(=C)C.CN,3.52 ± 0.09,+0.83 ± 0.03
BN[C@@H](CN)[C@H](C)C(=C)C>>BN1[C@@H](CN)[C@H](C)C1(C)C,3.62 ± 0.03,+0.07 ± 0.03
BN[C@@H](CN)[C@H](C)C(=C)C>>BNCC(C)C(=C)C.C=N,4.67 ± 0.03,+1.01 ± 0.03
S=C(Br)C1(Br)CC1>>BrC1=C(Br)SCC1,1.83 ± 0.09,-0.94 ± 0.02
S=C(Br)C1(Br)CC1>>C=C/C(Br)=C(\S)Br,1.98 ± 0.09,-0.16 ± 0.02
S=C(Br)C1(Br)CC1>>Br[C@@]12CC[C@]1(Br)S2,2.26 ± 0.09,+0.03 ± 0.02
S=C(Br)C1(Br)CC1>>C=C(CBr)C(=S)Br,2.31 ± 0.09,-0.47 ± 0.02
S=C(Br)C1(Br)CC1>>BrC1(Br)SC12CC2,2.42 ± 0.02,+0.51 ± 0.02
S=C(Br)C1(Br)CC1>>S=C=C(Br)CCBr,2.62 ± 0.02,-0.16 ± 0.02
S=C(Br)C1(Br)CC1>>S=C1CCC1(Br)Br,2.70 ± 0.09,-0.14 ± 0.02
C[C@@H]1C=C(Cl)O[C@H]1C>>C[C@@H]1C(C(=O)Cl)[C@H]1C,2.48 ± 0.09,-0.23 ± 0.02
C[C@@H]1C=C(Cl)O[C@H]1C>>CC(C)/C=C\C(=O)Cl,2.64 ± 0.02,-0.35 ± 0.02
C[C@@H]1C=C(Cl)O[C@H]1C>>C=CC(C)CC(=O)Cl,2.82 ± 0.02,-0.29 ± 0.02
C[C@@H]1C=C(Cl)O[C@H]1C>>CC1=C[C-](Cl)[OH+]C1C,3.68 ± 0.02,+3.02 ± 0.02
FCCC1=C=NN=CCO1>>N#CC1(CCF)N=CCO1,0.74 ± 0.09,-2.90 ± 0.03
FCCC1=C=NN=CCO1>>C=CN1N=C1C(=O)CCF,1.40 ± 0.03,+0.02 ± 0.03
FCCC1=C=NN=CCO1>>C=CN=[N+]=C=C([O-])CCF,1.67 ± 0.03,-0.56 ± 0.03